Reactions found by calculation (gas phase, no zero-point energy; products apart; closed-shell steps only; machine-learned potential)

CO[P:2](OC)(O/[CH:1]=C/CN)=[O:3]>>CO[P:2]1(OC)([OH:3])O/[C:1]1=C/CN
broken C1–H4; formed C1–P2, O3–H4
barrier 63.0 ± 0.8 kcal/mol   reaction energy +45.8 ± 0.8 kcal/mol

COP(=O)(OC)O/C=[CH:1]/[CH2:2][NH2:3]>>COP(=O)(OC)OC=[CH2:1].[CH2:2]=[NH:3]
broken C1–C2, N3–H4; formed C1–H4
barrier 76.8 ± 2.2 kcal/mol   reaction energy +21.8 ± 0.8 kcal/mol

CS(=O)(=O)/C=[CH:1]/[O:2][N:3]=O>>CS(=O)(=O)C=[C:1]=[O:2].O=[NH:3]
broken C1–H4, O2–N3; formed N3–H4
barrier 35.4 ± 0.6 kcal/mol   reaction energy +11.1 ± 2.1 kcal/mol

O=NO/C=C/S(=O)([CH3:1])=[O:2]>>O=NO/C=C/S(=O)(=[CH2:1])[OH:2]
broken C1–H3; formed O2–H3
barrier 63.1 ± 0.6 kcal/mol   reaction energy +47.2 ± 0.6 kcal/mol

CS(=O)(/[CH:1]=C/ON=O)=[O:2]>>CS(=O)(=[C:1]=CON=O)[OH:2]
broken C1–H3; formed O2–H3
barrier 64.6 ± 0.6 kcal/mol   reaction energy +51.2 ± 0.7 kcal/mol

O=[N+]([NH:1]/C=C\O)[O-:2]>>[O-]/[N+](=[N:1]\C=C/O)[OH:2]
broken N1–H3; formed O2–H3
barrier 36.9 ± 0.5 kcal/mol   reaction energy +3.9 ± 0.5 kcal/mol

O=[N+:3]([NH:2]/C=[CH:1]\O)[O-:4]>>O=[N:3][O:4][CH:1](O)C=[NH:2]
broken N2–N3; formed C1–O4
barrier 48.4 ± 0.5 kcal/mol   reaction energy -17.8 ± 0.5 kcal/mol

O=[N+]([NH:2]/[CH:1]=C\O)[O-:3]>>[O-][N+](=[NH:2])[O:3]/[CH:1]=C\O
broken C1–N2; formed C1–O3
barrier 70.1 ± 0.5 kcal/mol   reaction energy +15.0 ± 0.5 kcal/mol

O=[C:2](/[CH:1]=C/Cc1ccccc1)[NH2:3]>>C(Cc1ccccc1)=[CH2:1].O=[C:2]=[NH:3]
broken C1–C2, N3–H4; formed C1–H4
barrier 79.2 ± 0.8 kcal/mol   reaction energy +19.4 ± 0.8 kcal/mol

c1ccc(C/[CH:2]=[CH:1]/C([NH2:3])=[O:4])cc1>>c1ccc(C[CH2:2][CH:1]2C(=[NH:3])[O:4]2)cc1
broken N3–H5; formed C1–O4, C2–H5
barrier 82.5 ± 0.8 kcal/mol   reaction energy +38.9 ± 0.8 kcal/mol

NC(=O)/C=C/[CH2:1]c1cccc[cH:2]1>>NC(=O)/C=C/[CH:1]=C1\C=CC=C[CH2:2]1
broken C1–H3; formed C2–H3
barrier 90.5 ± 0.9 kcal/mol   reaction energy +26.2 ± 0.8 kcal/mol

NC(=O)/C=C/[CH2:1]c1cccc[cH:2]1>>NC(=O)/C=C/[CH:1]=C1/C=CC=C[CH2:2]1
broken C1–H3; formed C2–H3
barrier 93.1 ± 0.8 kcal/mol   reaction energy +24.5 ± 0.9 kcal/mol